Calculated reactions (electronic energies, gas phase; relative to separate molecules)

{
  "reactant": "C1CN2CC2=N1",
  "reactions_kcal_mol": [
    {
      "product": "[C-]#[N+]CCN=C",
      "barrier": 13.5,
      "error": 0.5
    }
  ]
}

* * *

{
  "reactant": "FC1=NCCN1.[SiH3]NC1CO1",
  "reactions_kcal_mol": [
    {
      "product": "F[C@@H]1NCCN1[SiH2]N[C@H]1CO1",
      "barrier": 31.1,
      "error": 0.8,
      "type": "addition"
    },
    {
      "product": "OC(CN1CCN=C1F)N[SiH3]",
      "barrier": 48.4,
      "error": 0.8
    }
  ]
}

* * *

{
  "reactant": "CN[C@@H](C)[C@@H](Cl)C(C)=C=C=O",
  "reactions_kcal_mol": [
    {
      "product": "CC1=CC(=O)N(C)[C@@H](C)[C@H]1Cl",
      "barrier": 54.7,
      "error": 0.8
    },
    {
      "product": "CN/C(C)=C/C(C)=C=C=O.Cl",
      "barrier": 62.1,
      "error": 0.8,
      "type": "loss of hydrogen chloride"
    }
  ]
}

* * *

{
  "reactant": "C=N[C@@](C)(CN)[C@@H](O)CS",
  "reactions_kcal_mol": [
    {
      "product": "C[C@@]1(CN)NCSC[C@@H]1O",
      "barrier": 35.4,
      "error": 0.8
    },
    {
      "product": "C/N=C(\\C)CN.O=CCS",
      "barrier": 50.2,
      "error": 0.7
    },
    {
      "product": "C/N=C(/C)CN.O=CCS",
      "barrier": 50.2,
      "error": 0.7
    },
    {
      "product": "C/N=C(\\C)C(O)CS.C=N",
      "barrier": 54.5,
      "error": 0.7
    },
    {
      "product": "C=NC(C)(CN)C(=C)O.S",
      "barrier": 76.2,
      "error": 0.7,
      "type": "loss of hydrogen sulfide"
    },
    {
      "product": "C=NC(C)CN.O=CCS",
      "barrier": 92.0,
      "error": 0.7
    },
    {
      "product": "C=N.C=N[C@H](C)[C@@H](O)CS",
      "barrier": 104.3,
      "error": 0.7
    }
  ]
}

* * *

{
  "reactant": "C=CN(C[SiH3])C(C)(C)O",
  "reactions_kcal_mol": [
    {
      "product": "C/C=N/C[SiH3].CC(C)=O",
      "barrier": 35.5,
      "error": 0.6,
      "type": "loss of acetone"
    },
    {
      "product": "C/C=N/C[SiH3].C=C(C)O",
      "barrier": 54.1,
      "error": 0.7
    },
    {
      "product": "C/C=N\\C[SiH3].C=C(C)O",
      "barrier": 55.8,
      "error": 0.7
    },
    {
      "product": "C.C=CN(C[SiH3])C(C)=O",
      "barrier": 78.0,
      "error": 0.6,
      "type": "loss of methane"
    }
  ]
}

* * *

{
  "reactant": "C[C@@H]1C[Si@@H]1S.S=NC#CCCl",
  "reactions_kcal_mol": [
    {
      "product": "C[C@@H]1CC(CCl)=C=NS[Si@H]1S",
      "barrier": 16.7,
      "error": 2.1
    },
    {
      "product": "S[SiH]1CC1C[SH+]N=C=[C-]CCl",
      "barrier": 30.9,
      "error": 2.1,
      "type": "addition"
    }
  ]
}